Computed reactions and their energies (electronic energies, gas phase; reactants and products apart)

{"reactant": "CC(=O)CCC(=O)Cl.NN", "reactions_kcal_mol": [{"product": "CC(=O)CCC(O)(Cl)NN", "reaction_energy": -12.9, "error": 0.7, "type": "addition"}]}

---

{"reactant": "C#CCCC(=O)Cl.NN", "reactions_kcal_mol": [{"product": "C#CCCC(O)(Cl)NN", "reaction_energy": -12.3, "error": 0.6, "type": "addition"}]}

---

{"reactant": "NN.O=C(Cl)COc1ccccc1", "reactions_kcal_mol": [{"product": "Cl.NNC(=O)COc1ccccc1", "reaction_energy": -18.5, "error": 0.9}]}

---

{"reactant": "C=CCCC(=O)Cl.NN", "reactions_kcal_mol": [{"product": "C=CCCC(=O)NN.Cl", "reaction_energy": -15.6, "error": 0.6}, {"product": "C=CCCC(O)(Cl)NN", "reaction_energy": -10.3, "error": 0.6, "type": "addition"}]}

---

{"reactant": "CC(C)(C)CC(=O)Cl.NN", "reactions_kcal_mol": [{"product": "CC(C)(C)CC(=O)NN.Cl", "reaction_energy": -15.3, "error": 0.7}, {"product": "CC(C)(C)CC(O)(Cl)NN", "reaction_energy": -10.9, "error": 0.7, "type": "addition"}]}

---

{"reactant": "CCCC(=O)Cl.NN", "reactions_kcal_mol": [{"product": "CCCC(=O)NN.Cl", "reaction_energy": -15.1, "error": 0.6}, {"product": "CCCC(O)(Cl)NN", "reaction_energy": -13.3, "error": 0.6, "type": "addition"}, {"product": "CCC.NNC(=O)Cl", "reaction_energy": -10.8, "error": 0.6}]}

---

{"reactant": "CS(=O)CC(=O)Cl.NN", "reactions_kcal_mol": [{"product": "CS(=O)CC(O)(Cl)NN", "reaction_energy": -15.6, "error": 0.6, "type": "addition"}, {"product": "CS(C)=O.NNC(=O)Cl", "reaction_energy": -15.8, "error": 0.6}]}

---

{"reactant": "CC(=O)Cl.NN", "reactions_kcal_mol": [{"product": "CC(=O)NN.Cl", "reaction_energy": -15.4, "error": 0.4}, {"product": "CC(O)(Cl)NN", "reaction_energy": -14.0, "error": 0.4, "type": "addition"}]}